Isomers, calculated energies in eV (electronic energies, gas phase; best shapes found; from a machine-learned potential, ±0.03 eV)

| isomer | energy |
|---|---|
| C#CC1CCCOC1=S | 0.00 |
| C#CSC(=O)CCC=C | 0.20 |
| C#CSC1=CCCCO1 | 0.36 |
| [C-]1=CC2CCCOC2=[S+]1 | 1.17 |
| C=[C-]/[S+]=C1\C=CCCO1 | 1.58 |

| isomer | energy |
|---|---|
| O=CN(CF)CCl | 0.00 |
| FCO/C=N/CCl | 0.81 |
| FC/N=C/OCCl | 0.81 |